Isomers by computed energy, kcal/mol (gas phase, no zero-point energy; best shapes found)

isomer,energy
CCc1c[nH]cn1,0.0
C/C=C\C=N\C=N,32.4 ± 0.5
CC=C=C/N=C/N,45.3 ± 0.5
CC=C=CNC=N,45.8 ± 0.5

isomer,energy
CC1OCN(C)CN1N,0.0
C=NCOC(C)N(C)N,16.0 ± 0.6
C=NCN(N)C(C)OC,19.1 ± 0.6
C=COCN(C)CNN,25.5 ± 0.6

isomer,energy
C[Si@H]1OC[C@@H](S)[C@H]1Cl,0.0
C[Si@H](Cl)[C@H]1OC[C@H]1S,21.9 ± 0.6
C[C@]1([SiH2]Cl)OC[C@H]1S,29.6 ± 0.6
C[SiH2]C(=O)C(S)CCl,38.3 ± 0.6
C[SiH2][C@]1(Cl)OC[C@H]1S,55.3 ± 0.6
COC(Cl)(C=S)[SiH2]C,57.1 ± 0.6
C/[SiH]=C(/Cl)C(S)CO,65.8 ± 0.6

isomer,energy
CCB(C)S/N=C/NC,0.0
CC[B-]1(C)SN/C1=[NH+]\C,9.6 ± 0.6
CC[B-]1(C)[SH+]N=C1NC,18.0 ± 0.6
CCB(C)/C(=N\C)NS,26.5 ± 0.7

isomer,energy
C[C@H]1CCO[C@]1(C)C#N,0.0
C=CC(C)/C(C)=C/N=O,64.9 ± 0.7
CC1=C=NOCCC1C,74.6 ± 0.6

isomer,energy
C=NP(C)CC(C)N,0.0
CC1CP(C)N(C)N1,6.2 ± 0.6
C=PCC(C)NNC,36.6 ± 0.6

isomer,energy
C#C[Si@](C)(F)[C@H](Br)C=O,0.0
C#C[Si](C)(F)C(=O)CBr,4.7 ± 0.6
C#C[Si@](C)(F)[C@@]1(Br)CO1,22.7 ± 0.6
C[Si](F)=C=CCC(=O)Br,24.4 ± 0.6

isomer,energy
C/C=C(\C)C(S)=C=C=NS,0.0
C/C=C(\C)C(=S)C#CNS,0.4 ± 0.7
C/C=C(\C)C1=C(/C=N\S)S1,4.7 ± 0.7
C/C=C(\C)C(=S)C=C=[NH+][S-],5.7 ± 0.8
C[C@H]1SNC#CC(=S)[C@@H]1C,7.2 ± 0.7
C=CC1(C)C(=S)/C1=C\NS,8.5 ± 0.7

isomer,energy
C=C/N=C(/CSC)N(C)BN,0.0
C/N=C(CSC)/N=C/CBN,16.6 ± 0.8
C=C[N-]C(CSC)[N+](=C)BN,53.5 ± 2.2

isomer,energy
N=CNC(C#CCO)CN=N,0.0
N=NCC(C#CCO)/N=C/N,1.4 ± 0.8
N=CN1/C(=C/CO)C1CN=N,12.4 ± 0.8
N=NCC1C(=C=CO)N1CN,32.3 ± 0.8